Computed reactant, transition state and product (gas phase, no zero-point energy; from a machine-learned potential, ±0.3 kcal/mol)

C=C1C[C@H](O)[C@@H]1OC → CO/C=C(\C)CC=O

18
reactant, positions in Å
C -1.452 0.449 1.979
C -0.416 0.611 1.168
C 0.315 1.799 0.571
C 0.672 0.895 -0.637
O -0.229 1.022 -1.709
C 0.314 -0.341 0.251
O -0.469 -1.335 -0.343
C 0.313 -2.189 -1.162
H -1.910 1.294 2.474
H -1.871 -0.532 2.151
H -0.275 2.680 0.334
H 1.197 2.083 1.146
H 1.687 0.967 -1.022
H -0.900 0.339 -1.596
H 1.208 -0.769 0.719
H -0.359 -2.928 -1.588
H 0.794 -1.629 -1.966
H 1.079 -2.694 -0.568

18
transition state, 40.2 kcal/mol above the reactant
C -0.022 1.412 1.415
C -0.144 1.037 0.082
C -1.528 1.074 -0.549
C -1.794 -0.291 -0.014
O -1.937 -0.425 1.271
C 0.545 -0.015 -0.514
O 1.652 -0.516 0.066
C 2.239 -1.595 -0.645
H 0.869 1.137 1.961
H -0.558 2.292 1.748
H -1.518 1.107 -1.635
H -2.164 1.854 -0.138
H -1.898 -1.170 -0.635
H -1.233 0.296 1.680
H 0.349 -0.309 -1.538
H 1.551 -2.440 -0.687
H 2.506 -1.290 -1.658
H 3.132 -1.879 -0.102

18
product, -16.4 kcal/mol relative to the reactant
C -0.136 0.858 1.632
C -0.341 0.478 0.198
C -1.739 0.580 -0.348
C -2.576 -0.532 0.234
O -3.472 -0.377 1.028
C 0.649 0.047 -0.588
O 1.935 -0.048 -0.155
C 2.764 -0.821 -1.005
H 0.862 0.595 1.969
H -0.272 1.934 1.761
H -1.731 0.468 -1.435
H -2.197 1.534 -0.087
H -2.281 -1.548 -0.092
H -0.869 0.367 2.273
H 0.481 -0.213 -1.629
H 2.467 -1.872 -0.989
H 2.723 -0.450 -2.032
H 3.777 -0.726 -0.630

Bond lengths, start to saddle to product (Å; atoms in order): C4-C6 1.56, 2.41, 3.38; O5-H14 0.96, 1.09, 2.98; C1-H14 3.62, 1.67, 1.09